Isomers, calculated energies in kcal/mol (electronic energies, gas phase; best shapes found; machine-learned potential, ±0.8 kcal/mol)

CC1=CC(F)=CC1  0
CC1=CC=C(F)C1  1
C=C1CC=C(F)C1  6
C=C1C(C)=CC1F  26
C[C@@]12C=C(F)[C@@H]1C2  45

CC(=O)OCC(=O)OC(F)(F)F  0
CC(=O)OC(=O)COC(F)(F)F  6
CC(=O)C(OC=O)OC(F)(F)F  16
CC(=O)OC(C=O)OC(F)(F)F  17
CC(=O)O[C@@H]1O[C@@H]1OC(F)(F)F  34
C=C(O)O[C@@H]1O[C@@H]1OC(F)(F)F  60